Calculated start, saddle point and product (gas phase, electronic energies; ±3 kJ/mol)

C=C1NC2OC(O)=C1O2 → C=c1[nH+]co/c1=C(\[O-])O (ring opening)

Start (Å)
C 1.152 -1.465 1.147
C 0.354 -0.792 0.322
N 0.728 -0.248 -0.968
C -0.514 0.283 -1.455
O -0.689 1.624 -0.682
C -0.842 1.095 0.505
O -0.667 1.843 1.556
C -1.069 -0.317 0.501
O -1.530 -0.423 -0.922
H 0.759 -1.829 2.081
H 2.186 -1.653 0.897
H 1.150 -0.900 -1.612
H -0.570 0.506 -2.513
H -0.326 2.703 1.275

Saddle point (Å), 1 kJ/mol above the start
C 1.354 -1.288 1.165
C 0.477 -0.751 0.319
N 0.779 -0.171 -0.962
C -0.475 0.139 -1.502
O -0.902 1.545 -0.666
C -0.989 0.964 0.479
O -0.963 1.680 1.573
C -0.998 -0.483 0.470
O -1.413 -0.638 -0.971
H 1.002 -1.694 2.098
H 2.410 -1.317 0.939
H 1.469 -0.566 -1.578
H -0.542 0.395 -2.550
H -0.785 2.598 1.331

Product (Å), -191 kJ/mol from the start
C 1.489 -0.647 1.090
C 0.645 -0.395 0.069
N 0.804 -0.979 -1.226
C -0.147 -0.573 -2.039
O -2.307 1.862 0.355
C -1.308 1.248 0.682
O -0.793 1.317 1.944
C -0.531 0.394 -0.131
O -0.962 0.231 -1.462
H 1.326 -0.183 2.046
H 2.326 -1.314 0.952
H 1.545 -1.611 -1.479
H -0.281 -0.849 -3.069
H -1.384 1.913 2.418

Changing bonds at start, saddle and product (Å; atoms numbered as listed): C4-O5 1.56, 1.69, 4.04


CC1(CO)CCS1 → C/C(=C/O)CCS

Start (Å)
C -1.438 0.805 -0.178
C -0.016 0.337 0.060
C 0.336 0.315 1.531
O -0.569 -0.574 2.175
C 0.345 -0.946 -0.717
C 1.064 -0.249 -1.881
S 1.219 1.306 -0.919
H -2.133 0.135 0.327
H -1.662 0.816 -1.243
H -1.580 1.815 0.209
H 0.248 1.327 1.941
H 1.368 -0.020 1.650
H -0.351 -0.606 3.107
H -0.513 -1.556 -0.994
H 1.038 -1.556 -0.141
H 0.439 -0.101 -2.759
H 2.018 -0.674 -2.178

Saddle point (Å), 231 kJ/mol above the start
C -1.615 0.744 -0.423
C -0.438 0.093 0.204
C -0.009 0.410 1.587
O -0.044 -0.782 2.379
C 0.334 -0.908 -0.552
C 1.217 -0.233 -1.647
S 2.377 0.928 -0.960
H -2.498 0.098 -0.362
H -1.444 0.932 -1.486
H -1.863 1.686 0.062
H -0.648 1.180 2.026
H 1.022 0.790 1.538
H 0.515 -0.643 3.144
H -0.327 -1.605 -1.075
H 0.967 -1.489 0.114
H 0.544 0.342 -2.288
H 1.723 -0.972 -2.269

Product (Å), 0 kJ/mol from the start
C -1.477 0.943 -0.442
C -0.564 0.057 0.351
C -0.420 0.247 1.663
O 0.400 -0.540 2.429
C 0.163 -1.037 -0.377
C 1.068 -0.517 -1.491
S 2.450 0.493 -0.891
H -2.224 0.353 -0.977
H -0.926 1.517 -1.189
H -2.000 1.650 0.201
H -0.960 1.027 2.186
H 1.721 1.243 -0.055
H 0.371 -0.231 3.333
H -0.577 -1.704 -0.835
H 0.752 -1.624 0.325
H 0.500 0.048 -2.227
H 1.537 -1.352 -2.010

Changing bonds at start, saddle and product (Å; atoms numbered as listed): C2-S7 1.85, 3.16, 3.29; C3-H12 1.09, 1.10, 2.92; S7-H12 2.89, 2.84, 1.34